Computed reactions, easiest found (gas phase, no zero-point energy; reactants and products apart; closed-shell steps only)

From C=C(C)C(N)=O.CNCP
- CNCPCC(C)C(N)=O: barrier 41.8 ± 0.7 kcal/mol; ΔE -27.9 ± 0.7 kcal/mol
- C=C(C)C(N)OPCNC: barrier 65.3 ± 0.7 kcal/mol; ΔE -3.7 ± 0.7 kcal/mol
- CNCC(C)(CP)C(N)=O: barrier 67.5 ± 0.7 kcal/mol; ΔE -25.0 ± 0.7 kcal/mol
- C=CC.CN(CP)C(N)=O: barrier 71.4 ± 0.7 kcal/mol; ΔE -5.4 ± 0.7 kcal/mol
- CN[C@H](P)C[C@H](C)C(N)=O: barrier 81.2 ± 0.7 kcal/mol; ΔE -22.4 ± 0.7 kcal/mol

---

From C[B-]1(C=O)N[O+]1[SiH2]CO
- C[B-]1(C=O)O[NH+]1[SiH2]CO: barrier 9.4 ± 0.6 kcal/mol; ΔE -6.4 ± 0.6 kcal/mol
- C[B-]12CO[SiH](CO)[O+]1N2: barrier 37.7 ± 0.6 kcal/mol; ΔE -44.1 ± 0.6 kcal/mol
- CB(C=O)N[SiH](O)CO: barrier 40.9 ± 2.2 kcal/mol; ΔE -93.2 ± 0.6 kcal/mol

---

From CC1(F)N=CC=C(S)O1
- C/C(F)=N/C=C\C(=O)S: barrier 14.2 ± 0.6 kcal/mol; ΔE 1.8 ± 0.6 kcal/mol
- CC1=NC=CC(F)(S)O1: barrier 42.2 ± 0.6 kcal/mol; ΔE 2.0 ± 0.6 kcal/mol
- CC1(F)N=CC=C([S-])[OH+]1: barrier 42.4 ± 0.6 kcal/mol; ΔE 34.4 ± 0.6 kcal/mol
- C=C1N=CC=C(S)O1.F: barrier 49.9 ± 0.7 kcal/mol; ΔE 22.4 ± 0.6 kcal/mol
- CC1(S)C=CN=C(F)O1: barrier 71.8 ± 0.6 kcal/mol; ΔE 3.2 ± 0.6 kcal/mol

---

From CC(=C=S)/C(=C\N)C(C)(C)N
- CC1=C([S-])[NH2+]C=C1C(C)(C)N: barrier 10.8 ± 0.8 kcal/mol; ΔE -1.4 ± 0.8 kcal/mol
- C/C(C=S)=C(/C=N)C(C)(C)N: barrier 36.3 ± 0.8 kcal/mol; ΔE 1.8 ± 0.8 kcal/mol
- C[C@H]1C(=S)[C@@]1(C=N)C(C)(C)N: barrier 45.7 ± 0.8 kcal/mol; ΔE 14.0 ± 0.8 kcal/mol
- CC(C)(N)/C(CN)=C1/CC1=S: barrier 80.1 ± 2.1 kcal/mol; ΔE 27.5 ± 0.8 kcal/mol

---

From C/C(CN)=N/O.N/C(F)=C(/N)S
- CC(CN)(NO)S/C(N)=C(\N)F: barrier 20.1 ± 0.9 kcal/mol; ΔE -11.6 ± 0.9 kcal/mol
- C/C(CN)=N/O[C@](N)(F)[C@@H](N)S: barrier 42.5 ± 0.8 kcal/mol; ΔE -22.4 ± 0.8 kcal/mol

---

From C=C1NNC(C)(C(=O)ON)O1
- C/C([NH+]=N)=C(/[O-])ON.C=C=O: barrier 37.4 ± 0.8 kcal/mol; ΔE 28.5 ± 0.8 kcal/mol
- C#CNNC(C)(O)C(=O)ON: barrier 80.7 ± 0.8 kcal/mol; ΔE 33.8 ± 0.8 kcal/mol
- C=C=NNC(C)(O)C(=O)ON: barrier 85.3 ± 0.8 kcal/mol; ΔE 19.1 ± 0.8 kcal/mol

---

From CPCC1CN1N
- CP/C=C\CNN: barrier 55.2 ± 0.5 kcal/mol; ΔE -6.9 ± 0.5 kcal/mol
- CP/C=C/CNN: barrier 57.1 ± 0.5 kcal/mol; ΔE -8.0 ± 0.5 kcal/mol
- CPC[C-]1CN1[NH3+]: barrier 66.7 ± 0.5 kcal/mol; ΔE 66.3 ± 0.5 kcal/mol
- CPCC1[CH-]N1[NH3+]: barrier 67.5 ± 0.5 kcal/mol; ΔE 66.9 ± 0.5 kcal/mol

---

From C=C=C([SiH3])C(C)(C)CCS
- C=CC1([SiH3])SCCC1(C)C: barrier 48.4 ± 2.1 kcal/mol; ΔE -25.5 ± 0.7 kcal/mol
- C=C(C)CCS.CC#C[SiH3]: barrier 57.0 ± 0.7 kcal/mol; ΔE 15.4 ± 0.7 kcal/mol
- C=C[C@]1([SiH3])[C@H](CS)C1(C)C: barrier 60.4 ± 2.1 kcal/mol; ΔE -2.1 ± 0.7 kcal/mol
- C=C=C([SiH3])C(C)(C)C.C=S: barrier 83.4 ± 0.7 kcal/mol; ΔE 25.9 ± 0.7 kcal/mol

---

From N=NNC1ON=C1CN
- N#N.N=C/C(CN)=N\O: barrier 26.2 ± 0.6 kcal/mol; ΔE -70.5 ± 0.6 kcal/mol
- N#N.NCC1=NOC1N: barrier 40.5 ± 0.6 kcal/mol; ΔE -61.7 ± 0.6 kcal/mol
- N#CCN.N=NNC=O: barrier 44.1 ± 2.1 kcal/mol; ΔE -45.8 ± 0.6 kcal/mol
- N=N/N=C/C(CN)=N\O: barrier 53.0 ± 0.6 kcal/mol; ΔE -8.5 ± 0.7 kcal/mol
- N=N/N=C/C(CN)N=O: barrier 71.5 ± 0.6 kcal/mol; ΔE 11.2 ± 0.6 kcal/mol

---

From CC(O)CCC(N)N
- CC(O)CCC=N.N: barrier 59.6 ± 0.6 kcal/mol; ΔE 13.0 ± 0.6 kcal/mol
- C/C=C/CC(N)N.O: barrier 72.1 ± 0.6 kcal/mol; ΔE 15.2 ± 0.6 kcal/mol
- CC(O)C/C=C\N.N: barrier 74.7 ± 0.6 kcal/mol; ΔE 15.4 ± 0.6 kcal/mol
- C.NC(N)CCC=O: barrier 92.2 ± 0.6 kcal/mol; ΔE 12.4 ± 0.6 kcal/mol
- CCC(C)O.N=CN: barrier 98.3 ± 0.6 kcal/mol; ΔE 11.2 ± 0.6 kcal/mol
- CC(CO)CC(N)N: barrier 109.1 ± 0.6 kcal/mol; ΔE 4.1 ± 0.6 kcal/mol

---

From BNC(F)(CC)CC
- CCC(CC)=[NH+][BH2-]F: barrier 27.4 ± 0.6 kcal/mol; ΔE -11.2 ± 0.6 kcal/mol
- BN=C(CC)CC.F: barrier 55.9 ± 0.6 kcal/mol; ΔE 20.6 ± 0.6 kcal/mol
- BN/C(=C/C)CC.F: barrier 56.4 ± 0.6 kcal/mol; ΔE 18.1 ± 0.6 kcal/mol
- BN/C(=C\C)CC.F: barrier 57.0 ± 0.6 kcal/mol; ΔE 16.2 ± 0.6 kcal/mol
- CCC1(F)CC[BH2-][NH2+]1: barrier 64.4 ± 0.6 kcal/mol; ΔE 11.6 ± 0.6 kcal/mol

---

From C=C(C)O/C=N/CN
- C=C1CC(NCN)O1: barrier 58.4 ± 0.6 kcal/mol; ΔE 6.4 ± 0.6 kcal/mol
- C#CC.NC/N=C/O: barrier 79.6 ± 0.6 kcal/mol; ΔE 27.9 ± 0.6 kcal/mol
- C=C=C.NC/N=C/O: barrier 82.7 ± 0.6 kcal/mol; ΔE 29.3 ± 0.6 kcal/mol